Calculated reactions, lowest barriers found (gas phase, electronic energies; relative to separate molecules; products apart, ions in contact; from a machine-learned potential)

**CCP(N)C(N)(Cl)CC**
1. CCC(N)=P(=[NH2+])CC.[Cl-]; ΔE 0.29 ± 0.03 eV; barrier 0.60 ± 0.03 eV
2. C/C=C(\N)P(N)CC.Cl; ΔE 0.81 ± 0.03 eV; barrier 3.40 ± 0.03 eV
3. C/C=P/N.CCC(N)Cl; ΔE 1.11 ± 0.03 eV; barrier 3.94 ± 0.03 eV
4. CCC(N)Cl.CCP=N; ΔE 1.26 ± 0.03 eV; barrier 4.01 ± 0.03 eV
5. CC.CCP(N)C(=N)Cl; ΔE 0.78 ± 0.03 eV; barrier 4.82 ± 0.03 eV

**S=NC1(Br)CCCO1**
1. BrS/N=C1/CCCO1; ΔE -1.29 ± 0.09 eV; barrier 0.74 ± 0.09 eV
2. O=CCC/C(Br)=N\S; ΔE -0.76 ± 0.09 eV; barrier 1.39 ± 0.09 eV
3. C=CCO/C(Br)=N\S; ΔE 0.02 ± 0.09 eV; barrier 2.08 ± 0.09 eV
4. BrC1=NSOCCC1; ΔE -0.65 ± 0.09 eV; barrier 2.12 ± 0.09 eV

**C=C(NF)OC.CN1CPO1**
1. COC(=N)C[PH]1(F)CN(C)O1; ΔE -4.61 ± 0.03 eV; barrier 0.52 ± 0.03 eV
2. C=C(OC)N(F)PON(C)C; ΔE -1.31 ± 0.03 eV; barrier 2.43 ± 0.04 eV

**C=C/C(Br)=N/O.C=C1CC=CP1**
1. C=C1C[C@@H]([C@@H](C)/C(Br)=N/O)C=P1; ΔE -1.26 ± 0.04 eV; barrier 0.87 ± 0.04 eV
2. ON1C(Br)=CCCC12CC=CP2; ΔE -1.06 ± 0.04 eV; barrier 1.05 ± 0.04 eV
3. C=C1C[C@@H]2CC=C(Br)N(O)[C@@H]2P1; ΔE -1.04 ± 0.04 eV; barrier 1.09 ± 0.04 eV
4. C=C/C(Br)=N/OCC1CC=CP1; ΔE -0.71 ± 0.04 eV; barrier 2.19 ± 0.04 eV
5. C=C=C(Br)N(O)C1CCC(=C)P1; ΔE 0.55 ± 0.04 eV; barrier 2.42 ± 0.04 eV